Loss of carbon monoxide: 4 computed examples (electronic energies, gas phase; products apart; closed-shell steps only; from a machine-learned potential)

(barrier, reaction energy; kcal/mol)
O=C(Cl)SCCC=S | S=CCCSCl.[C-]#[O+] | 75.2 ± 0.6 | 18.2 ± 0.6
CCB1OC(=C=O)C2=C1C2 | CCB1OC=C2C=C12.[C-]#[O+] | 99.0 ± 2.2 | 0.7 ± 0.7
N=C(Cl)C(=O)C(=O)F | N=C(Cl)C(=O)F.[C-]#[O+] | 47.7 ± 0.6 | -1.8 ± 0.6
CC1=CC(=C=O)COC1C | CC1=C(C)OCC=C1.[C-]#[O+] | 68.8 ± 0.5 | -2.1 ± 0.5